Lowest calculated barriers found (gas phase, no zero-point energy; products apart; closed-shell steps only)

C#CO/C=C(\C)OCO
- C#COCC(C)=O.C=O: reaction energy +0.18 ± 0.02 eV, barrier 1.56 ± 0.02 eV
- C#CO/C=C(\C)O.C=O: reaction energy +0.70 ± 0.02 eV, barrier 2.16 ± 0.02 eV

COC1(F)CN1N
- COC(C)(F)N=N: reaction energy -0.96 ± 0.02 eV, barrier 1.72 ± 0.09 eV
- [CH2-]/[N+](N)=C(/F)OC: reaction energy +1.24 ± 0.02 eV, barrier 1.91 ± 0.02 eV
- COC1(F)[CH-]N1[NH3+]: reaction energy +2.46 ± 0.02 eV, barrier 2.62 ± 0.02 eV
- CN(N)CC(=O)F: reaction energy -1.56 ± 0.02 eV, barrier 2.94 ± 0.02 eV
- CF.NN1CC1=O: reaction energy +0.65 ± 0.02 eV, barrier 3.76 ± 0.02 eV

C/C(O)=C1\OC1CCl
- C=CC(=O)C(C)=O.Cl: reaction energy -1.16 ± 0.02 eV, barrier 1.09 ± 0.09 eV
- CC1(O)O/C1=C/CCl: reaction energy -0.44 ± 0.02 eV, barrier 1.25 ± 0.09 eV

C[C@@H](C#N)[C@H](C)CN
- C[C@H]1C(=N)NC[C@H]1C: reaction energy -0.24 ± 0.02 eV, barrier 2.90 ± 0.02 eV
- C=C(C)C(C)C#N.N: reaction energy +0.64 ± 0.02 eV, barrier 3.13 ± 0.03 eV
- C=CCN.CC=C=N: reaction energy +2.35 ± 0.02 eV, barrier 3.19 ± 0.03 eV
- C/C=C/N.CC=C=N: reaction energy +2.09 ± 0.02 eV, barrier 3.22 ± 0.02 eV
- C[C@H]1[C]NNC[C@H]1C: reaction energy +2.67 ± 0.03 eV, barrier 4.02 ± 0.03 eV
- CC(=C=N)C(C)CN: reaction energy +1.18 ± 0.02 eV, barrier 4.07 ± 0.02 eV
- C[C@H]1[C]NC[C@@H]1CN: reaction energy +1.80 ± 0.02 eV, barrier 4.09 ± 0.03 eV
- C=N.CCC(C)C#N: reaction energy +1.00 ± 0.02 eV, barrier 4.66 ± 0.03 eV